Computed reactions and their energies (electronic energies, gas phase; products apart; closed-shell steps only; from a machine-learned potential, ±0.02 eV)

product, reaction energy (eV)

C[C@](S)(Cl)[C@H](F)C=N
C[C@@]1(Cl)S[C@@H](N)[C@H]1F	-0.18
CC(=S)C(F)C=N.Cl	0.58  (loss of hydrogen chloride)
CC(S)(Cl)/C(F)=C\N	0.20  ([1,3] hydrogen shift)
C/C(Cl)=C(/F)C=N.S	0.76  (loss of hydrogen sulfide)
CC(S)(Cl)C=C=N.F	0.78  (loss of hydrogen fluoride)
C/C=C(\C)CC(=O)N(C)O
C=NC(=O)C/C(C)=C/C.O	-0.63  (loss of water)